Loss of methane: 10 computed examples (electronic energies, gas phase; products apart; closed-shell steps only)

barrier, reaction energy in kJ/mol
- CC/C(F)=C(\O)C/N=C/O → C.C=C(F)C(=O)C/N=C/O: 301 ± 3, 53 ± 3
- CS/C=C(\C)C(=O)SCF → C.C=C(C=S)C(=O)SCF: 301 ± 3, 103 ± 3
- CCC(C)(O)N(C[SiH3])SC → C.CCC(=O)N(C[SiH3])SC: 316 ± 3, -22 ± 3
- C=C(C)C(CC)=C(N)N → C.C=C=C(CC)C(=N)N: 325 ± 3, 104 ± 3
- C=C=C(Cl)N(C(C)C)C(C)O → C.C=C=C(Cl)N(C=O)C(C)C: 335 ± 3, 0 ± 3
- CC(C)C(N)(S)C(C)C → C.CC(C)C(=S)C(C)N: 364 ± 3, 56 ± 3
- CCP(C)CC(C)S → C.CCP(C)CC=S: 369 ± 9, 77 ± 2
- CC[C@H]1CCC[C@H]1C → C.CCC1C=CCC1: 380 ± 8, 76 ± 1
- CC1=C(C)C(C)(F)NCC1 → C.CC1=C(C)C(F)=NCC1: 439 ± 3, 57 ± 3
- COC(C)(C)C(Cl)C=C(C)C → C.COC(C)(C)C1(Cl)C=C1C: 472 ± 9, 188 ± 3